Isomers, calculated energies in eV (gas phase, no zero-point energy; best shapes found)

CCC1=NOC(C)(C)C1  0.00
CCC1=NOCC(C)C1  0.35 ± 0.03
C=C(C)C/C(CC)=N\O  0.67 ± 0.03
CCC1(N=O)CC1(C)C  1.55 ± 0.03

---

C=CC1CCCC(=O)O1  0.00
C[C@H]1C(=O)[C@@H]1CCC=O  1.62 ± 0.02
C[C@@H]1[C@H]2CCC(=O)O[C@H]12  1.69 ± 0.02
C[C@@H]1[C@H]2CC=C(O)O[C@H]12  2.55 ± 0.02

---

C/C(CN)=N/O  0.00
C/C(CN)=[NH+]/[O-]  0.42 ± 0.02
C=C(CN)NO  0.66 ± 0.02
CC(CN)N=O  0.72 ± 0.02
CC1(NO)CN1  1.01 ± 0.02

---

C=C1CSC=C(CF)N1  0.00
C=C1C[C@@H]2S[C@]2(CF)N1  0.07 ± 0.03
FCC1=CSC2(CC2)N1  0.82 ± 0.03
FC/C(=C/[S-])[NH+]=C1CC1  2.05 ± 0.03
FCC1=C[SH+]C2(CC2)[N-]1  2.47 ± 0.03

---

BN1O[C@@H]2S[C@@H]2[C@]1(F)CN  0.00
BN1OC=C(S)C1(F)CN  0.11 ± 0.03
BN1OCC(=S)C1(F)CN  0.18 ± 0.03

---

NC/C(N)=C(/O)F  0.00
N[C@@]1([C@@H](O)F)CN1  0.20 ± 0.02
NC/C([NH3+])=C(/[O-])F  0.37 ± 0.02

---

CC(C)=C(S)C(=O)Cl  0.00
CC(C)C(=S)C(=O)Cl  0.07 ± 0.02
CC(C)=C1SC1(O)Cl  0.98 ± 0.02
CC(C)[C@@]12O[C@]1(Cl)S2  2.64 ± 0.02

---

CC1=NCCC(N)=C1Br  0.00
CC1=NC(N)CC=C1Br  0.32 ± 0.03
CC1=NC=C[C@@H](N)[C@@H]1Br  0.40 ± 0.03
CC1=C(Br)C(N)CC=N1  0.43 ± 0.03
C=C/N=C(C)\C(Br)=C\N  1.07 ± 0.03
C[C@@H]1N2C=C[C@@H](N)[C@@]12Br  1.37 ± 0.03
CC(=C\Br)/N=C\CC=N  1.38 ± 0.03

---

CO[C@@H]1C[C@@](C)(N)C(=O)[C@H]1C  0.00
CO[C@H](CC(C)=N)[C@H](C)C=O  0.72 ± 0.03
CO[C@H](C[C@@H](C)N)C(C)=C=O  1.03 ± 0.03
C=C[C@@H](C[C@@](C)(N)C=O)OC  1.07 ± 0.03
CO[C@H](CC(C)=N)[C@H](C)[C]O  3.04 ± 0.03

---

C=CC(=C)NC/C(Cl)=C(\C)S  0.00
C=C[C@@]1(C)NC[C@@]1(Cl)C(C)=S  0.27 ± 0.03
C=C/C(C)=[NH+]/C/C(Cl)=C(/C)[S-]  0.32 ± 0.03
C/C1=C(/Cl)CN/C(C)=C/CS1  0.56 ± 0.03
C=C=C(C)NC/C(Cl)=C(\C)S  0.66 ± 0.03